Loss of nitrogen: 4 computed examples (gas phase, no zero-point energy; products apart; closed-shell steps only; machine-learned potential)

(reaction energy, barrier; kcal/mol)
- C=C1[SiH2]ON=NN1CC → C=C=[N+](CC)[SiH2][O-].N#N: -59.4 ± 0.6, 25.8 ± 0.6
- C=C1[SiH2]ON=NN1CC → CC[N+]#CC[SiH2][O-].N#N: -57.7 ± 0.6, 25.7 ± 0.6
- C[C@@]1(F)O[C@@H]1CN=N → C[C@H]1O[C@@]1(C)F.N#N: -56.5 ± 0.6, 63.1 ± 2.1
- CC1(C=O)BN=NCC1 → CC1(C=O)BCC1.N#N: -23.5 ± 0.6, 28.9 ± 0.6